Calculated reactions, lowest barriers found (gas phase, no zero-point energy; reactants and products apart; from a machine-learned potential)

From CC=C=C(N)NO
- C/C=C/C(N)=[NH+]\[O-]: energy change -19.8 ± 0.5 kcal/mol; activation energy 17.1 ± 0.5 kcal/mol  ([1,4] hydrogen shift)
- C/C=C\C(N)=N\O: energy change -35.1 ± 0.5 kcal/mol; activation energy 35.6 ± 0.5 kcal/mol  ([1,3] hydrogen shift)
- C/C=C(\O)C(=N)N: energy change -70.5 ± 0.5 kcal/mol; activation energy 40.7 ± 0.5 kcal/mol  ([1,3] shift of a group)
- CC=C=C([NH-])[NH2+]O: energy change 32.5 ± 0.5 kcal/mol; activation energy 54.1 ± 0.5 kcal/mol  ([1,3] hydrogen shift)
- CC(O)C1=C(N)N1: energy change -2.3 ± 0.5 kcal/mol; activation energy 66.9 ± 2.1 kcal/mol
- C.C#C/C(N)=N/O: energy change 1.4 ± 0.5 kcal/mol; activation energy 68.5 ± 0.5 kcal/mol  (loss of methane)

From C=C=CCC(=O)O.Nc1ccccc1
- C=C[C@H](CC(=O)O)[C@H]1C=CC=CC1=N: energy change -7.7 ± 1.0 kcal/mol; activation energy 43.7 ± 1.0 kcal/mol  (addition)